Computed reactions, easiest found (electronic energies, gas phase; relative to separate molecules; products apart, ions in contact; closed-shell steps only)

reactant: BO.FC(F)(F)c1ccc(CCCl)cc1
product: OBC1C=C(C(F)(F)F)CC=C1CCCl
barrier: 45 ± 1 kcal/mol
reaction energy: -2 ± 1 kcal/mol

reactant: BO.FC(F)(F)c1ccc(CCCl)cc1
product: BOC1(CCCl)C=CC(C(F)(F)F)=CC1
barrier: 64 ± 1 kcal/mol
reaction energy: +21 ± 1 kcal/mol

reactant: BO.CC(=O)CCCCl
product: CC(CCCCl)OBO
barrier: 13 ± 1 kcal/mol
reaction energy: -49 ± 1 kcal/mol

reactant: BO.CC(=O)CCCCl
product: CC(=O)C(BO)CCCl.[H][H]
barrier: 48 ± 1 kcal/mol
reaction energy: +2 ± 1 kcal/mol

reactant: BO.CC(=O)CCCCl
product: BOC(=O)CCCCl.C
barrier: 72 ± 1 kcal/mol
reaction energy: -2 ± 1 kcal/mol

reactant: CCCCCl.NO
product: CCCCON.Cl
barrier: 53 ± 1 kcal/mol
reaction energy: +3 ± 1 kcal/mol

reactant: NO.O=CCCCl
product: NOC(O)CCCl
barrier: 33 ± 1 kcal/mol
reaction energy: -17 ± 1 kcal/mol

reactant: NO.O=CCCCl
product: ONC(O)CCCl
barrier: 33 ± 1 kcal/mol
reaction energy: -15 ± 1 kcal/mol

reactant: NO.O=CCCCl
product: Cl.NOCCC=O
barrier: 56 ± 1 kcal/mol
reaction energy: +2 ± 1 kcal/mol

reactant: CC(O)Cl.NO
product: CC=O.[Cl-].[NH3+]O
barrier: 7 ± 1 kcal/mol
reaction energy: -6 ± 1 kcal/mol

reactant: C=CCC(C)Cl.NO
product: CC(Cl)CCCON
barrier: 51 ± 1 kcal/mol
reaction energy: -17 ± 1 kcal/mol

reactant: C=CCC(C)Cl.NO
product: CC(Cl)CCCNO
barrier: 54 ± 1 kcal/mol
reaction energy: -21 ± 1 kcal/mol

reactant: CC(=O)OCCCl.NO
product: CC(=O)NO.OCCCl
barrier: 35 ± 1 kcal/mol
reaction energy: 0 ± 1 kcal/mol

reactant: CC(=O)OCCCl.NO
product: CC(O)(ON)OCCCl
barrier: 40 ± 1 kcal/mol
reaction energy: -2 ± 1 kcal/mol

reactant: CC(=O)C(C)Cl.NO
product: C[C@@H](Cl)[C@@](C)(O)ON
barrier: 34 ± 1 kcal/mol
reaction energy: -14 ± 1 kcal/mol

reactant: CC(=O)C(C)Cl.NO
product: C.CC(Cl)C(=O)ON
barrier: 66 ± 1 kcal/mol
reaction energy: -11 ± 1 kcal/mol

reactant: NCCCCl.NO
product: NCCC[NH2+]O.[Cl-]
barrier: 51 ± 1 kcal/mol
reaction energy: -11 ± 1 kcal/mol

reactant: CC(=O)OC(C)Cl.NO
product: C[C@@H](Cl)O[C@@](C)(O)ON
barrier: 40 ± 1 kcal/mol
reaction energy: -3 ± 1 kcal/mol

reactant: CC(=O)OC(C)Cl.NO
product: CC(=O)ON.CC(O)Cl
barrier: 42 ± 1 kcal/mol
reaction energy: -2 ± 1 kcal/mol

reactant: CC(Cl)C(=O)O.NO
product: CC(Cl)C(O)(O)NO
barrier: 33 ± 1 kcal/mol
reaction energy: -5 ± 1 kcal/mol

reactant: CC(Cl)C(=O)O.NO
product: CC(Cl)C(O)(O)ON
barrier: 37 ± 1 kcal/mol
reaction energy: -6 ± 1 kcal/mol

reactant: CC(Cl)C(=O)O.NO
product: CC(Cl)C(=O)ON.O
barrier: 38 ± 1 kcal/mol
reaction energy: -2 ± 1 kcal/mol

reactant: CC(Cl)C(=O)O.NO
product: CC(Cl)C(=O)NO.O
barrier: 39 ± 1 kcal/mol
reaction energy: -4 ± 1 kcal/mol

reactant: CC(Cl)C(=O)O.NO
product: CC(Cl)C(=O)O.[NH3+][O-]
barrier: 45 ± 1 kcal/mol
reaction energy: +25 ± 1 kcal/mol

reactant: CC(Cl)C(=O)O.NO
product: CC(O)C(=O)[NH2+]O.[Cl-]
barrier: 51 ± 1 kcal/mol
reaction energy: +13 ± 1 kcal/mol

reactant: CS(=O)(=O)CCCl.NO
product: CS(=O)(O)(CCCl)ON
barrier: 44 ± 1 kcal/mol
reaction energy: +36 ± 1 kcal/mol

reactant: CS(=O)(=O)CCCl.NO
product: CS(=O)(=O)CCON.Cl
barrier: 56 ± 1 kcal/mol
reaction energy: +2 ± 1 kcal/mol

reactant: CS(=O)(=O)CCCl.NO
product: CS(=O)(O)(CCCl)NO
barrier: 56 ± 1 kcal/mol
reaction energy: +45 ± 1 kcal/mol

reactant: CS(=O)(=O)CCCl.NO
product: C.O=S([O-])(=CCCl)[NH2+]O
barrier: 87 ± 2 kcal/mol
reaction energy: +25 ± 1 kcal/mol